Easiest reactions found, calculated (gas phase, no zero-point energy; relative to the pair in contact; products in contact)

**C=C[O-].COC(=O)/C=C/CCO**
- C=CO.CO/C([O-])=C\C=C/CO: barrier 9.3 ± 0.5 kcal/mol; energy change 2.8 ± 0.5 kcal/mol  (hydrogen transfer between molecules)
- C=COC.O=C([O-])/C=C/CCO: barrier 18.1 ± 0.5 kcal/mol; energy change -12.0 ± 0.5 kcal/mol  (substitution at carbon)

* * *

**C=CC(=O)OC.[OH-]**
- O.[CH-]=CC(=O)OC: barrier 3.7 ± 0.3 kcal/mol; energy change 1.4 ± 0.3 kcal/mol  (hydrogen transfer between molecules)
- C=C=C([O-])OC.O: barrier 4.4 ± 0.3 kcal/mol; energy change -3.4 ± 0.3 kcal/mol  (hydrogen transfer between molecules)

* * *

**CC#C/C=C/C(=O)OC.C[S-]**
- CC#C/C=C/C([O-])(OC)SC: barrier 8.0 ± 0.8 kcal/mol; energy change 6.1 ± 0.8 kcal/mol  (addition)
- C/[C-]=C(/C=C/C(=O)OC)SC: barrier 11.2 ± 0.8 kcal/mol; energy change 2.5 ± 0.8 kcal/mol  (addition)
- CC#C/C=C/C(=O)[O-].CSC: barrier 50.9 ± 0.8 kcal/mol; energy change -23.8 ± 0.8 kcal/mol  (substitution at carbon)

* * *

**COC(=O)/C=C/F.[Br-]**
- COC(=O)/C=[C-]/Br.F: barrier 39.6 ± 0.6 kcal/mol; energy change 28.6 ± 0.6 kcal/mol